Computed activation energies (electronic energies, gas phase; closed-shell steps only)

Reactions of NOC1=CC12O[SiH2]2
- N[SiH2]C(=O)C=C=O: Ea = 108 ± 9 kJ/mol


Reactions of CC1C=C1N(C#CN)CCF
- C=CF.CC1C=C1N=C=CN: Ea = 228 ± 3 kJ/mol
- CC1C=C1N([C]C=N)CCF: Ea = 301 ± 3 kJ/mol
- CC1C=C1/N=C(\[C]N)CCF: Ea = 325 ± 3 kJ/mol
- CC1C=C1.N=C=C=NCCF: Ea = 383 ± 3 kJ/mol


Reactions of NC(N)N1CNOS1
- C=NO/[SH]=N\C(N)N: Ea = 229 ± 2 kJ/mol


Reactions of C[C@@]1(Br)OCO[C@@H]1N
- Br.C=C1OCOC1N: Ea = 133 ± 2 kJ/mol
- C[C@@H]1OCO[C@]1(N)Br: Ea = 222 ± 3 kJ/mol
- CC(Br)(C=N)OCO: Ea = 266 ± 2 kJ/mol
- N[C@H]1OCO[C@H]1CBr: Ea = 266 ± 2 kJ/mol
- C/C(Br)=C(\N)OCO: Ea = 367 ± 2 kJ/mol